Easiest reactions found, calculated (electronic energies, gas phase; reactants and products apart; closed-shell steps only; from a machine-learned potential)

C#C[C@]1(C)C[C@H]1F

| product | barrier (kcal/mol) | reaction energy (kcal/mol) | kind |
|---|---|---|---|
| CC1=C=CC(F)C1 | 62.2 ± 2.1 | 18.7 ± 0.5 | [1,3] shift of a group |
| C#CC(=C)C(C)F | 63.8 ± 2.1 | -11.8 ± 0.5 |  |
| C#CC1(C)C=C1.F | 79.5 ± 0.5 | 36.1 ± 0.5 | loss of hydrogen fluoride |

C/C(S)=N\O.N[C@H]1[C@H]2C[C@@]12Br

| product | barrier (kcal/mol) | reaction energy (kcal/mol) | kind |
|---|---|---|---|
| C[C@@](S)(NO)N[C@H]1[C@H]2C[C@@]12Br | 48.3 ± 0.8 | -3.2 ± 0.8 | addition |

CC1=C(C)OCN1

| product | barrier (kcal/mol) | reaction energy (kcal/mol) | kind |
|---|---|---|---|
| CC1=[NH+][CH-]OC1C | 65.4 ± 0.5 | 36.9 ± 0.5 | hydrogen shift |
| C=C=C(C)NCO | 84.6 ± 0.5 | 22.9 ± 0.5 |  |
| C=C1OCN=C1C.[H][H] | 90.6 ± 0.6 | 20.6 ± 0.5 | loss of hydrogen |